Lowest calculated barriers found (gas phase, no zero-point energy; reactants and products apart; closed-shell steps only; ±0.8 kcal/mol)

Reactions of CC(=O)ONS.O=CC1CCC1
* C1CCC1.CC(=O)ONSC=O, Ea = 64.5 kcal/mol; ΔE = -3.9 kcal/mol